Loss of methanol, calculated barrier and reaction energy (electronic energies, gas phase; products apart; closed-shell steps only; from a machine-learned potential)

(barrier, reaction energy; kcal/mol)
COC(=S)NC(C)C → CC(C)N=C=S.CO: 53 ± 1, 20 ± 1
COC1CNCC(F)=C1Br → CO.FC1=CNCC=C1Br: 73 ± 1, 16 ± 1
CO[C@@](C)(CN)[C@H](C)Br → C=C(CN)C(C)Br.CO: 68 ± 1, 17 ± 1
CO[C@@H](Cl)[C@H](C)CCN → C/C(=C\Cl)CCN.CO: 80 ± 1, 20 ± 1
COC(F)(S)/C(Cl)=C(\O)Br → CO.O=C(Br)/C(Cl)=C(/F)S: 26 ± 1, 5 ± 1
COC1(CF)CC1 → CO.FC=C1CC1: 82 ± 1, 29 ± 1
CO[C@@](N)(F)C[C@@H](F)Br → CO.N=C(F)CC(F)Br: 61 ± 1, 18 ± 1
CCOC(P)(CC)C(=O)OC → CCOC1(CC)PC1=O.CO: 64 ± 1, 47 ± 1
CCC(CC)CO → C/C=C/CC.CO: 88 ± 2, 24 ± 1
CO[C@@](C)(F)[C@H]1CO1 → C/C(F)=C1\CO1.CO: 86 ± 1, 37 ± 1
COC(N)(F)OC → CO.COC(=N)F: 59 ± 1, 18 ± 1
COC(C)(Cl)SN=S → C=C(Cl)SN=S.CO: 79 ± 2, 24 ± 2